Calculated relative energies of isomers, kJ/mol (electronic energies, gas phase; best shapes found; machine-learned potential, ±3 kJ/mol)

NC(OPO)C(N)(N)C=S < N[C@@H](OPO)[C@]1(N)N[C@H]1S < N[C@@H](O)[C@@](N)(C=S)[NH2+]P[O-]
0, 54, 67

C/C=C1\OCCN1C(C)=O < C=C([O-])[N+]1=C(CC)OCC1 < CC#COCC/N=C(\C)O
0, 113, 201

C/C=C(\CC)N(C)OC < C=CC(CC)N(C)OC < CCC1(N(C)OC)CC1
0, 21, 39

C=C[C@@](C)(Br)[C@@H](S)C=S < C[C@@]1(Br)C[C@@H]1[C@@H](S)C=S < C[C@@]1(Br)C[C@@H]1S/C=C/S < C[C@@]1(Br)C[C@@H]1SCC=S < C[C@@]1(Br)C[C@@H]1S/[C-]=C/[SH2+]
0, 22, 29, 31, 352